Computed reactant, transition state and product (gas phase, electronic energies; ±2 kJ/mol)

CC#C/C=C\O.[Br-] → C/C=C(Br)/C=C\[O-] (addition)

Start (Å)
C 0.901 0.981 -1.534
C 2.064 1.532 -1.153
O 2.616 1.355 0.071
C 0.166 0.162 -0.631
C -0.406 -0.506 0.204
C -1.142 -1.306 1.176
H 0.524 1.174 -2.526
H 2.655 2.167 -1.793
H 2.015 0.775 0.561
H -2.218 -1.305 0.974
H -0.804 -2.341 1.161
H -0.996 -0.911 2.181
Br -4.737 -1.868 1.266

Saddle point (Å), 101 kJ/mol above the start
C 0.415 0.763 -1.490
C 1.545 1.331 -0.987
O 1.960 1.166 0.257
C -0.354 -0.063 -0.588
C -0.091 -0.336 0.665
C -0.882 -1.190 1.598
H 0.116 0.924 -2.511
H 2.167 1.964 -1.615
H 1.137 0.465 0.693
H -1.931 -0.880 1.618
H -0.871 -2.234 1.271
H -0.495 -1.156 2.617
Br -2.080 -0.850 -1.571

Product (Å), 12 kJ/mol from the start
C 0.497 0.804 -1.447
C 1.674 1.436 -1.038
O 2.235 1.409 0.087
C -0.285 -0.019 -0.579
C -0.100 -0.357 0.713
C -0.983 -1.240 1.541
H 0.171 0.948 -2.465
H 2.148 2.034 -1.846
H 0.796 0.076 1.140
H -2.024 -0.910 1.530
H -0.982 -2.276 1.191
H -0.644 -1.242 2.577
Br -1.868 -0.758 -1.448

Bond lengths, start to saddle to product (Å; atoms in order): O3-H9 0.97, 1.17, 2.23; C4-Br13 5.64, 2.14, 1.95; C5-H9 2.76, 1.47, 1.08


CCC1(N=O)SN1C → CC/C(=N/C)SN=O

Start (Å)
C -1.248 -0.563 -1.430
C 0.053 0.235 -1.457
C 0.524 0.539 -0.066
N -0.240 1.490 0.758
O -0.995 2.181 0.108
S 2.262 0.786 0.304
N 1.128 -0.531 0.670
C 0.809 -0.679 2.098
H -2.060 0.018 -0.996
H -1.121 -1.475 -0.848
H -1.539 -0.846 -2.439
H -0.075 1.169 -2.000
H 0.842 -0.337 -1.938
H 0.771 0.264 2.637
H 1.569 -1.325 2.530
H -0.158 -1.179 2.163

Saddle point (Å), 146 kJ/mol above the start
C -1.268 -0.512 -1.494
C 0.088 0.178 -1.449
C 0.590 0.309 -0.039
N -0.278 1.595 0.797
O -0.748 2.362 0.050
S 2.137 1.103 0.348
N 0.733 -0.812 0.679
C 0.797 -0.769 2.129
H -2.030 0.081 -0.991
H -1.214 -1.485 -1.007
H -1.586 -0.662 -2.524
H 0.049 1.168 -1.900
H 0.837 -0.397 -1.993
H 0.747 0.232 2.550
H 1.709 -1.257 2.462
H -0.038 -1.386 2.474

Product (Å), -85 kJ/mol from the start
C -1.014 -1.168 -1.565
C -0.323 0.137 -1.207
C 0.209 0.145 0.202
N 0.749 2.712 -0.672
O 1.262 3.775 -0.587
S 1.166 1.585 0.718
N 0.018 -0.832 0.979
C 0.531 -0.839 2.335
H -1.876 -1.341 -0.925
H -0.341 -2.013 -1.442
H -1.347 -1.131 -2.601
H -1.006 0.979 -1.324
H 0.505 0.337 -1.890
H 0.744 0.155 2.734
H 1.445 -1.430 2.362
H -0.198 -1.328 2.976

Bond lengths, start to saddle to product (Å; atoms in order): C3-N4 1.47, 1.76, 2.77; S6-N7 1.78, 2.40, 2.69; N4-S6 2.64, 2.51, 1.84